Loss of ethane: 10 computed examples (gas phase, electronic energies; closed-shell steps only; machine-learned potential)

barrier in kcal/mol
C/C=C(\CCC)C(=S)N=C=S | C=CC(=C)C(=S)N=C=S.CC | 83.2 ± 2.1
CCP1=CC=1CF | CC.F/C=C1C=P\1 | 77.1 ± 0.5
CC#CC(N)(CC)OCC | CC.CC#CC(=N)OCC | 101.2 ± 0.7
CC[C@@](C)(NN)[C@@H](C)Cl | C/C(Cl)=C(\C)NN.CC | 104.4 ± 0.7
CC/C(O)=C(/C)NC | CC.CNC(C)=C=O | 92.6 ± 0.6
CCO[C@@H]1C=C[C@H](C)C1 | CC.CC1C=CC(=O)C1 | 90.2 ± 2.0
C=C(CC)CCBr | C#CCCBr.CC | 117.2 ± 0.5
CCC/C=C(\S)C(=O)NN | C=CC(=S)C(=O)NN.CC | 67.5 ± 0.7
CCC(C)C1=CC1 | CC.CC=C1C=C1 | 79.1 ± 2.0
CC[C@@]1(N)C(=S)C[C@H]1C | CC.CC1CC(=S)C1=N | 107.6 ± 0.6